Calculated reactions and barriers (gas phase, electronic energies; reactants and products apart; ±0.6 kcal/mol)

CCCS[NH2:3].PC1([C:2]#[N:1])CC1 → CCCS[NH:3][C:2](C1(P)CC1)=[NH:1] (addition): broken N3–H4; formed N1–H4, C2–N3; Ea = 54 kcal/mol   reaction energy -11 kcal/mol


C[C@@H]1N([NH2:1])[C@]1(C)C#[C:2]O → C[C@@H]1N2[C@]1(C)[C-]=[C:2](O)[NH2+:1]2 (ring closure (ring of 5)): formed N1–C2; Ea = 20 kcal/mol   reaction energy 17 kcal/mol

C[C@@H]1[N:1]([NH2:2])[C@:3]1(C)C#[C:4]O → CC([N:1]=[NH:2])[C:3](C)=C=[CH:4]O (rearrangement): broken N1–C3, N2–H5; formed C4–H5; Ea = 26 kcal/mol   reaction energy -22 kcal/mol

C[C@:3]1(C#[C:4]O)N(N)[C@H:2]1[CH3:1] → C[C:3](=C=[CH:4]O)N(N)[CH:2]=[CH2:1] (rearrangement): broken C1–H5, C2–C3; formed C4–H5; Ea = 38 kcal/mol   reaction energy -18 kcal/mol

C[C@@H]1N(N)[C@]1(C)[C:1]#C[OH:2] → C[C@@H]1N(N)[C@]1(C)[CH:1]=C=[O:2] (rearrangement): broken O2–H3; formed C1–H3; Ea = 60 kcal/mol   reaction energy -31 kcal/mol


C=C1CC2=C1[O:1][CH:2]2Cl → C=C1C/C(=[CH:2]\Cl)C1=[O:1] (ring opening): broken O1–C2; Ea = 12 kcal/mol   reaction energy -70 kcal/mol

C=[C:1]1C2=C(C(Cl)O2)[CH2:2]1 → C=[C:1]=C1OC(Cl)C1=[CH2:2] (ring opening): broken C1–C2; Ea = 33 kcal/mol   reaction energy -37 kcal/mol


CC(C)([CH:1](C)C=[O:2])[CH:3]=[NH:4] → CC1(C)[C:1](C)=C[O:2][CH:3]1[NH2:4] (rearrangement): broken C1–H5; formed O2–C3, N4–H5; Ea = 37 kcal/mol   reaction energy -7 kcal/mol

C[C:3](C)(C=[NH:4])[CH:2](C=O)[CH3:1] → C[C:3](C)=C[NH2:4].O=C[CH:2]=[CH2:1] (fragmentation): broken C1–H5, C2–C3; formed N4–H5; Ea = 51 kcal/mol   reaction energy 23 kcal/mol

CC(C=O)C(C)([CH3:1])[CH:2]=[NH:3] → C[C@H](C=O)[C@@]1(C)[CH2:1][C@H:2]1[NH2:3] (rearrangement): broken C1–H4; formed C1–C2, N3–H4; Ea = 73 kcal/mol   reaction energy 9 kcal/mol

CC(C)(C=N)[CH:2]([CH3:1])[CH:3]=O → CC(C)(C=N)[CH:2]=[CH2:1].O=[CH2:3] (loss of formaldehyde): broken C1–H4, C2–C3; formed C3–H4; Ea = 78 kcal/mol   reaction energy 31 kcal/mol

CC(C=O)[C:1](C)(C)[CH:2]=[NH:3] → CC(C=O)[CH:1](C)C.[CH:2]#[N:3] (loss of hydrogen cyanide): broken C1–C2, N3–H4; formed C1–H4; Ea = 102 kcal/mol   reaction energy 9 kcal/mol